Calculated reactions (gas phase, no zero-point energy; closed-shell steps only)

Reactions of COCCC(Cl)CF
1. COC/C=C/CF.Cl; activation energy 61.5 ± 0.6 kcal/mol
2. COCC/C=C\F.Cl; activation energy 62.2 ± 0.6 kcal/mol
3. COC/C=C\CF.Cl; activation energy 63.1 ± 0.6 kcal/mol
4. C=CC(Cl)CF.CO; activation energy 73.7 ± 0.6 kcal/mol
5. FCCCCOCCl; activation energy 83.2 ± 0.6 kcal/mol
6. COCCC(C)(F)Cl; activation energy 90.0 ± 0.6 kcal/mol

* * *

Reactions of N#CCCCC(Cl)CC#N
1. Cl.N#C/C=C/CCCC#N; activation energy 60.2 ± 0.7 kcal/mol
2. Cl.N#CC/C=C/CCC#N; activation energy 63.4 ± 0.7 kcal/mol
3. C=C=N.C=CC(Cl)CC#N; activation energy 73.0 ± 0.8 kcal/mol
4. C=C=N.N#CCC/C=C\Cl; activation energy 73.7 ± 0.7 kcal/mol
5. C=C=N.N#CCC/C=C/Cl; activation energy 74.0 ± 0.7 kcal/mol
6. N#CCC[C@@H]1N[C]C[C@@H]1Cl; activation energy 91.8 ± 0.7 kcal/mol
7. N#CCCCC(Cl)C=C=N; activation energy 92.9 ± 0.7 kcal/mol

* * *

Reactions of COC(=O)CCC(Cl)P(C)C
1. COC(=O)CCC(C)P(C)Cl; activation energy 60.7 ± 0.8 kcal/mol
2. COC(=O)C/C=C/P(C)C.Cl; activation energy 60.9 ± 0.8 kcal/mol
3. CO/C(O)=C\CC(Cl)P(C)C; activation energy 75.8 ± 0.8 kcal/mol
4. C=PC.COC(=O)CCCCl; activation energy 76.8 ± 2.1 kcal/mol
5. CO.CP(C)C(Cl)CC=C=O; activation energy 80.9 ± 0.8 kcal/mol
6. C=O.CP(C)C(Cl)CC[C]O; activation energy 107.5 ± 0.8 kcal/mol
7. COCCC(Cl)P(C)C.[C-]#[O+]; activation energy 109.4 ± 0.8 kcal/mol

* * *

Reactions of NC(=O)CCC(Cl)CC(=O)O
1. N[C@@]1(O)CC[C@@H](Cl)C=C(O)O1; activation energy 45.9 ± 0.8 kcal/mol
2. N=C(O)CCC(Cl)CC(=O)O; activation energy 46.1 ± 0.8 kcal/mol
3. Cl.NC(=O)CC/C=C/C(=O)O; activation energy 55.5 ± 0.8 kcal/mol
4. Cl.NC(=O)CC/C=C\C(=O)O; activation energy 56.4 ± 0.8 kcal/mol
5. N/C(O)=C/CC(Cl)CC(=O)O; activation energy 68.9 ± 0.8 kcal/mol
6. C=C(Cl)CC(=O)O.C=C(N)O; activation energy 73.9 ± 0.8 kcal/mol
7. NC(=O)CCC(Cl)C=C(O)O; activation energy 76.1 ± 0.8 kcal/mol
8. CC(Cl)CCC(N)=O.O=C=O; activation energy 76.3 ± 0.8 kcal/mol
9. NC(=O)CC(CCl)CC(=O)O; activation energy 81.1 ± 0.8 kcal/mol
10. CCC(Cl)CC(=O)O.N=C=O; activation energy 87.6 ± 0.8 kcal/mol

* * *

Reactions of CC(C)(C)CCC(Cl)CC#N
1. CC(C)(C)CC/C=C/C#N.Cl; activation energy 58.4 ± 0.8 kcal/mol
2. C=C=N.CC(C)(C)C/C=C\Cl; activation energy 76.4 ± 0.8 kcal/mol
3. CC1(C)CCC(CC#N)C1.Cl; activation energy 79.5 ± 0.8 kcal/mol
4. CC(C)(C)CCC(Cl)C=C=N; activation energy 94.5 ± 0.8 kcal/mol
5. CC(C)(C)[C@@H]1C[C@@H](Cl)CC1=N; activation energy 96.5 ± 0.8 kcal/mol

* * *

Reactions of C[Si](C)(C)CC[C@@H](Cl)[C@H]1CO1
1. CC(=O)C(Cl)CC[Si](C)(C)C; activation energy 63.0 ± 2.1 kcal/mol
2. C[Si](C)(C)CC/C(Cl)=C\CO; activation energy 65.7 ± 0.8 kcal/mol

* * *

Reactions of FC(F)(F)OCCCCl
1. C=CCOC(F)(F)F.Cl; activation energy 64.0 ± 0.7 kcal/mol
2. C=CCCl.OC(F)(F)F; activation energy 65.6 ± 0.6 kcal/mol
3. FCCCCl.O=C(F)F; activation energy 75.3 ± 0.6 kcal/mol
4. ClC1CC1.OC(F)(F)F; activation energy 84.2 ± 0.6 kcal/mol
5. F.FC1(F)OCCC1Cl; activation energy 100.7 ± 0.6 kcal/mol

* * *

Reactions of C=CCCC(Cl)C(=O)O
1. O=C1OCCCCC1Cl; activation energy 53.2 ± 0.6 kcal/mol
2. C=CCCC(Cl)=C(O)O; activation energy 74.3 ± 0.6 kcal/mol
3. OC1(O)CC=CCC1Cl; activation energy 74.8 ± 0.7 kcal/mol
4. C=CCCCCl.O=C=O; activation energy 76.0 ± 0.6 kcal/mol
5. C[C@@H]1CC[C@@]1(Cl)C(=O)O; activation energy 79.9 ± 0.7 kcal/mol
6. O=C(O)C1(Cl)CCCC1; activation energy 84.2 ± 0.7 kcal/mol
7. O[C@@H]1O[C@H]2CC[C@]1(Cl)C2; activation energy 86.4 ± 0.6 kcal/mol

* * *

Reactions of ClCCCC1CO1
1. C=CCC1CO1.Cl; activation energy 60.5 ± 0.5 kcal/mol
2. O=CCCCCCl; activation energy 60.9 ± 2.1 kcal/mol
3. CC(=O)CCCCl; activation energy 62.7 ± 2.1 kcal/mol
4. OC/C=C/CCCl; activation energy 62.8 ± 0.5 kcal/mol
5. OC/C=C\CCCl; activation energy 64.6 ± 0.5 kcal/mol

* * *

Reactions of CN(C)CCC(Cl)S(C)(=O)=O
1. C=S(=O)(O)C(Cl)CCN(C)C; activation energy 64.0 ± 0.8 kcal/mol
2. CN(C)CCC(Cl)=S(C)(=O)O; activation energy 64.3 ± 0.8 kcal/mol
3. CN(C)C/C=C/S(C)(=O)(O)Cl; activation energy 66.7 ± 0.8 kcal/mol
4. C=CN(C)C.CS(=O)(O)=CCl; activation energy 88.3 ± 0.8 kcal/mol

* * *

Reactions of COC(Cl)CCC(F)(F)F
1. CO/C=C/CC(F)(F)F.Cl; activation energy 41.7 ± 0.7 kcal/mol
2. CO/C=C\CC(F)(F)F.Cl; activation energy 43.3 ± 0.7 kcal/mol
3. COC(Cl)CC=C(F)F.F; activation energy 74.8 ± 0.7 kcal/mol
4. COC(CCl)CC(F)(F)F; activation energy 79.9 ± 0.7 kcal/mol
5. C[C@@H](C[C@@H](O)Cl)C(F)(F)F; activation energy 114.2 ± 0.7 kcal/mol
6. COC(Cl)CC(F)(F)CF; activation energy 116.2 ± 0.7 kcal/mol

* * *

Reactions of FC(F)CCCCl
1. C=CCC(F)F.Cl; activation energy 62.6 ± 0.5 kcal/mol
2. F.F/C=C/CCCl; activation energy 69.5 ± 0.5 kcal/mol
3. F.F/C=C\CCCl; activation energy 69.7 ± 0.5 kcal/mol
4. Cl.FC1(F)CCC1; activation energy 92.5 ± 0.5 kcal/mol
5. F.F[C@@H]1CC[C@H]1Cl; activation energy 99.5 ± 0.5 kcal/mol
6. FCC(F)CCCl; activation energy 101.9 ± 0.5 kcal/mol
7. C=CC(F)F.CCl; activation energy 117.0 ± 0.5 kcal/mol